Calculated reaction energies (electronic energies, gas phase; reactants and products apart; closed-shell steps only; ±0.7 kcal/mol)

reaction, reaction energy (kcal/mol)
C/N=C/C(C)=O.C=CC=C -> C/N=C/C1(C)CC=CCO1 | -19.4
C/N=C/C(C)=O.C=CC=C -> C=CCCC(N=C)C(C)=O | -17.6
C/N=C/C(C)=O.C=CC=C -> C=C=CCC(C)(O)/C=N/C | -1.1
C/N=C/C(C)=O.C=CC=C -> C=CC(C)CC(=O)/C=N/C | -20.2
C/C=C(/OC)C(C)(O)C=N -> C=C[C@@]1(OC)NC[C@]1(C)O | +9.4
C/C=C(/OC)C(C)(O)C=N -> C=C(C=N)/C(=C\C)OC.O | +12.5
C/C(N)=N\CS -> C/C(N)=[NH+]\C[S-] | +20.0
C/C(N)=N\CS -> C=NC(C)(N)S | +11.7
C/C(N)=N\CS -> CC(=N)NCS | -0.7
C/C(N)=N\CS -> C.N=C=NCS | +21.0
C/N=C/C(N)=O.C=COC -> C=NC(CCOC)C(N)=O | -19.4
C/N=C/C(N)=O.C=COC -> C/N=C/C(=N)OC(C)OC | -6.4
C/N=C/C(N)=O.C=COC -> C/N=C/C(=O)NC(C)OC | -22.9
C/N=C/C(N)=O.C=COC -> C=C(OC)C(N)(O)/C=N/C | +3.5